Calculated reaction path (gas phase, no zero-point energy; ±0.5 kcal/mol)

O=C(O)C1(S)CO1 → O=C(O)C(=S)CO

Start (Å)
O -1.52 -0.97 -1.33
C -1.01 -0.11 -0.68
O -1.39 1.17 -0.73
C 0.16 -0.35 0.27
S 0.30 -1.98 0.95
C 1.36 0.47 0.10
O 0.40 0.78 1.13
H -0.93 1.64 -0.02
H -0.93 -2.36 0.59
H 2.30 0.07 0.46
H 1.42 1.19 -0.71

Saddle point (Å), 24.2 kcal/mol above the start
O -1.68 -1.05 -1.26
C -1.09 -0.11 -0.74
O -1.32 1.13 -0.69
C 0.20 -0.48 0.06
S 0.32 -1.99 0.80
C 1.25 0.53 0.12
O 0.31 1.06 1.07
H -0.47 1.40 0.41
H -0.92 -2.34 0.43
H 2.18 0.26 0.60
H 1.38 1.15 -0.76

Product (Å), -14.7 kcal/mol from the start
O -1.85 -1.28 -0.90
C -1.05 -0.27 -0.60
O -1.32 0.87 -0.87
C 0.27 -0.63 0.07
S 0.66 -2.16 0.39
C 1.15 0.56 0.38
O 0.48 1.50 1.18
H -0.23 1.86 0.65
H -1.42 -2.10 -0.61
H 2.02 0.22 0.92
H 1.46 0.99 -0.58

Bond lengths, start to saddle to product (Å; atoms in order): O3–H8 0.97, 1.42, 2.11; C4–O7 1.44, 1.84, 2.41; S5–H9 1.34, 1.35, 2.31; O1–H9 2.43, 2.25, 0.97; O7–H8 1.96, 1.08, 0.96


CCC(N)(Br)SN → CCC(=[NH2+])SN.[Br-] (dissociation)

Start (Å)
C -1.01 -1.58 -0.06
C 0.05 -0.72 -0.73
C 0.79 0.19 0.23
N 1.43 -0.52 1.27
Br 2.15 1.19 -0.93
S -0.24 1.41 1.07
N -0.83 2.27 -0.26
H -0.59 -2.18 0.74
H -1.46 -2.25 -0.79
H -1.80 -0.96 0.37
H -0.39 -0.09 -1.50
H 0.80 -1.35 -1.23
H 2.03 0.08 1.82
H 1.97 -1.30 0.92
H -1.84 2.29 -0.27
H -0.44 3.20 -0.32

Saddle point (Å), 15.4 kcal/mol above the start
C -1.09 -1.44 -0.34
C 0.12 -0.58 -0.68
C 0.61 0.11 0.55
N 1.55 -0.44 1.28
Br 3.12 0.75 -1.05
S -0.13 1.52 1.19
N -1.24 1.89 -0.00
H -0.85 -2.18 0.42
H -1.42 -1.96 -1.23
H -1.92 -0.84 0.02
H -0.13 0.17 -1.42
H 0.95 -1.16 -1.07
H 1.93 0.07 2.06
H 2.25 -0.94 0.73
H -2.17 2.00 0.38
H -0.96 2.72 -0.51

Product (Å), 3.3 kcal/mol from the start
C -0.71 -1.37 -0.55
C 0.18 -0.16 -0.81
C 0.57 0.46 0.49
N 1.64 0.08 1.09
Br 3.11 -2.16 -0.26
S -0.41 1.66 1.29
N -1.66 1.90 0.20
H -0.16 -2.12 0.02
H -1.00 -1.81 -1.50
H -1.62 -1.10 -0.01
H -0.34 0.58 -1.41
H 1.10 -0.48 -1.30
H 1.89 0.47 1.99
H 2.26 -0.73 0.64
H -2.55 1.62 0.58
H -1.69 2.85 -0.13

Bond lengths, start to saddle to product (Å; atoms in order): C3–Br5 2.04, 3.04, 3.72